Computed reactions and their energies (gas phase, electronic energies; relative to separate molecules; products apart, ions in contact; closed-shell steps only; machine-learned potential)

product, reaction energy (kcal/mol)

# [NH-]/C(F)=N/CO
N=C=NCO.[F-]	-7 ± 1  (dissociation)

# FC1C=C([SiH3])CCC1
F.[SiH3]C1=CCCC=C1	+12 ± 1  (loss of hydrogen fluoride)
C=C.C=C([SiH3])/C=C/F	+48 ± 1  (retro-[4+2] cycloaddition)
F.[SiH3]C1=C=CCCC1	+52 ± 1  (loss of hydrogen fluoride)
C=CCC([SiH3])/C=C\F	+26 ± 1
C=CC(F)CC(=C)[SiH3]	+24 ± 1

# C=NC(P)(NS)C(=C)C
C#N.CC(C)=C(P)NS	-1 ± 1  (loss of hydrogen cyanide)
C=C(C)C1(P)NCSN1	-18 ± 1
C=C(C)C(P)(N=S)NC	+10 ± 2
C=C(C)C1(NS)PN1C	-2 ± 1
C/N=C(/P)NS.C=C=C	+31 ± 1
C=CC.C=N/C(P)=N\S	+12 ± 1  (loss of propene)

# CO/C=C(/C)C(N)F
CO/C=C(/C)C=N.F	+10 ± 1  (loss of hydrogen fluoride)
CNC(F)/C(C)=C\O	-8 ± 1
CC(C)(C=O)C(N)F	-21 ± 1  ([1,3] shift of a group)

# C/C=C(\C)P(O)CCC
C/C=C\C.CCCP=O	+24 ± 1

# C[C@@H]1NC=CO[C@](N)(Br)O1
C/C=[NH+]/C=C\[O-].NC(=O)Br	+8 ± 1  (retro-[5+2] cycloaddition)

# CO[C@@H](O)C(=S)[C@H](O)Cl
CO[C@@H](O)[C@](S)(Cl)C=O	-1 ± 1
COC(O)C(=S)C=O.Cl	+13 ± 1  (loss of hydrogen chloride)
C=O.O/C=C(/S)C(O)Cl	+15 ± 1  (loss of formaldehyde)
CO.O=CC(=S)C(O)Cl	+16 ± 1  (loss of methanol)

# CCCCC(N)OC
CCCCC=N.CO	+17 ± 1  (loss of methanol)
CCC/C=C\N.CO	+19 ± 1  (loss of methanol)
CCCC.COC=N	+11 ± 1

# CCSC(O)OCO
CCS.O=COCO	-2 ± 1
CCSC=O.OCO	+2 ± 1
C=O.CCSC(O)O	+17 ± 1  (loss of formaldehyde)
C=C.OCOC(O)S	+28 ± 1  (loss of ethylene)

# C=CC(CC)(CO)C(=C)F
C=C/C(CC)=C(\C)F.C=O	+12 ± 1  (loss of formaldehyde)
C=C.C=C(F)/C(=C\C)CO	+22 ± 1  (loss of ethylene)
C#CC(C=C)(CC)CO.F	+25 ± 1  (loss of hydrogen fluoride)
C=C(F)C1(CC)CCOC1	-12 ± 1
C=C[C@@]1(CC)COC[C@H]1F	-8 ± 1
C#CF.C/C=C(\CC)CO	+53 ± 1
C=CC(CC)C(=C)F.C=O	+18 ± 1  (loss of formaldehyde)

# C=NC1=C(F)[C@@H]1C[C@@H](C)CC
CC[C@H](C)C[C@@H]1CN=C=C1F	+11 ± 2  ([1,3] shift of a group)

# CC1=C(CBr)ON1.OC1=CNC1
C[C@@]1([C@@H]2NC[C@H]2O)NO/C1=C\Br	-35 ± 1  (addition)